Isomers by computed energy, kcal/mol (gas phase, electronic energies; best shapes found; machine-learned potential, ±0.7 kcal/mol)

isomer,energy
CC1(C)CC(=O)CC1N,0
CC1(C)C[C@@H]2O[C@@H]2[C@@H]1N,29
CC(C)C[C@@H]1O[C@@H]1C=N,39

isomer,energy
CC(=O)C1(C)CCCC1=N,0
C=C(O)C1(C)CCCC1=N,9
C=C1O[C@@]2(N)CCC[C@@]12C,14
C=C1OC(=N)CCCC1C,16
C=C=C(C)CCCC(N)=O,20